Calculated barriers (gas phase, no zero-point energy; closed-shell steps only)

From C/C=C1/CC(SCBr)CS1
→ C=C(CC(=S)CC)SCBr: activation energy 81 ± 1 kcal/mol
→ C=CC(=S)CC(C)SCBr: activation energy 88 ± 2 kcal/mol